Computed reactions, easiest found (gas phase, electronic energies; reactants and products apart; ±2 kJ/mol)

Reactions of CC[C@@H](N)[C@@H](C)C(=O)N=N
  CC[C@@H](N)[C@@H](C)[C]O.N#N   ΔE = 8 kJ/mol, Ea = 113 kJ/mol

* * *

Reactions of C/N=C/NN.NC1C=C(O)C1
  C/N=C/NN.CC(N)C=C=O   ΔE = -53 kJ/mol, Ea = 148 kJ/mol
  CN[C@@H](NN)[C@H]1C(O)=C[C@@H]1N   ΔE = -33 kJ/mol, Ea = 178 kJ/mol

* * *

Reactions of C=C=C(N=C(C)C)C(C)O
  C#C/C(=N\C(C)C)C(C)O   ΔE = 2 kJ/mol, Ea = 180 kJ/mol

* * *

Reactions of C=C/C=N/CC#CC
  CC1=C2CN2C=CC1   ΔE = -5 kJ/mol, Ea = 199 kJ/mol
  C=C=CNCC#CC   ΔE = 80 kJ/mol, Ea = 297 kJ/mol
  C=CC1N=CC=C1C   ΔE = -144 kJ/mol, Ea = 298 kJ/mol
  C=C=CN1C/C1=C\C   ΔE = 119 kJ/mol, Ea = 303 kJ/mol

* * *

Reactions of C/C=C1\CCC1(C)C(C)=C=S
  CC#CSC(C)C1=C(C)CC1   ΔE = 53 kJ/mol, Ea = 144 kJ/mol

* * *

Reactions of OC1=NOC(S)O1
  O=C(O)NOC=S   ΔE = -51 kJ/mol, Ea = 101 kJ/mol
  O/N=C(/O)OC=S   ΔE = 33 kJ/mol, Ea = 154 kJ/mol
  O=C1NOC(S)O1   ΔE = -43 kJ/mol, Ea = 213 kJ/mol
  O=CO/N=C(/O)S   ΔE = -37 kJ/mol, Ea = 216 kJ/mol